Isomers by computed energy, kcal/mol (gas phase, electronic energies; best shapes found; machine-learned potential)

CC1=NC(C)CC(ON)=C1S  0.0
C=C(ON)/C(S)=C(C)\N=C\C  23.0 ± 0.8
C=C=C(S)/C(C)=N\C(C)ON  37.3 ± 0.8
CC=[N+]=C(C)/C([S-])=C(/C)ON  44.5 ± 2.1